Addition, calculated barrier and reaction energy (electronic energies, gas phase; relative to separate molecules; closed-shell steps only; machine-learned potential)

(barrier, reaction energy; kJ/mol)
C=CO.COC(=O)/C=C/CCl → C=COC(CCCl)C(=O)OC: 244 ± 3, -61 ± 3
C=CC(P)CS.N=CNC#CO → OC#C/N=C\NCCC(P)CS: 197 ± 4, -84 ± 4
C/C=C/C(=O)OC.CC(=O)O → CCC(OC(C)=O)C(=O)OC: 178 ± 2, -50 ± 2
C#[N+][O-].COC(=O)/C=C/O → COC(=O)/C=C/O/C=N\O: 131 ± 3, -96 ± 3
C[C@@H]1O[C@@]1(F)S.O=C=C1CCN1 → C[C@@H]1O[C@@]1(F)S/C(O)=C1/CCN1: 111 ± 4, -136 ± 4
COC(=O)/C=C/N(C)C.NO → COC(=O)C(CN(C)C)ON: 259 ± 3, -16 ± 3
COC(=O)/C=C/CCl.O → COC(=O)C(O)CCCl: 255 ± 3, -60 ± 3
COC(=O)/C=C/C1CO1.c1c[nH]cn1 → O=C(/C=C/[C@@H]1CO1)OC[C@H]1C=NCN1: 289 ± 4, 20 ± 4
C=CC(=O)OC.CN → CO/C(O)=C/CCN: 259 ± 2, 2 ± 2
COC(=O)/C=C/Cl.NO → COC(=O)CC(Cl)NO: 316 ± 3, -102 ± 3
COC(=O)/C=C\CCl.c1ccoc1 → CO/C(=C/CCCl)Oc1ccoc1: 332 ± 4, 62 ± 4
BO.COC(=O)/C=C/c1ccncc1 → BOC(/C=C1\C=CN=CC1)C(=O)OC: 344 ± 5, 100 ± 4
COC(=O)/C=C\[SiH3].CP(C)C → CO/C(O)=C/C([SiH3])CP(C)C: 266 ± 3, 26 ± 3
C=COC.COC(=O)/C=C/NC(C)=O → COCCN(/C=C/C(=O)OC)C(C)=O: 327 ± 4, -54 ± 4
C#[N+][O-].COC(=O)/C=C/Cl → C=NO/C(=C\Cl)C(=O)OC: 199 ± 3, -81 ± 3